Calculated barriers (gas phase, no zero-point energy; relative to separate molecules; closed-shell steps only)

**CN1CCCCC1Cl**
→ CN1C=CCCC1.Cl: activation energy 19.8 ± 0.6 kcal/mol
→ C=CCCC(Cl)NC: activation energy 81.8 ± 0.6 kcal/mol
→ C/N=C/CCCCCl: activation energy 83.4 ± 2.1 kcal/mol

* * *

**CC(=C=O)C(=O)CN=N**
→ C=C(O)C(C)=C=O.N#N: activation energy 10.6 ± 0.6 kcal/mol
→ CC1C(=O)CN=NC1=O: activation energy 57.7 ± 0.7 kcal/mol

* * *

**OC[C@H]1[C@@H]2C=CCO[C@H]21**
→ C=C/C=C/C(C=O)CO: activation energy 12.3 ± 0.4 kcal/mol

* * *

**N=C1[C@H]2O[C@@]12F.OCC1(O)C=C1**
→ N[C@]1(OC2(CO)C=C2)[C@H]2O[C@]21F: activation energy 37.8 ± 0.9 kcal/mol

* * *

**CC1(O)C=NCCN1**
→ CC(=O)/C=N\CCN: activation energy 39.4 ± 0.6 kcal/mol
→ CC1=NCCN=C1.O: activation energy 50.0 ± 0.6 kcal/mol
→ C=C1C=NCCN1.O: activation energy 51.6 ± 0.6 kcal/mol
→ CC1=CN=CCN1.O: activation energy 55.1 ± 0.6 kcal/mol
→ CC1(O)C=N[CH-]C[NH2+]1: activation energy 64.5 ± 0.6 kcal/mol
→ C[C@]12NCCN[C@H]1O2: activation energy 68.2 ± 0.6 kcal/mol
→ C=NCCNC(C)=O: activation energy 73.2 ± 0.6 kcal/mol

* * *

**NCOC1(O)CP1F**
→ C=N.OC1(O)CP1F: activation energy 47.9 ± 0.6 kcal/mol
→ NCO.O=C1CP1F: activation energy 49.3 ± 0.6 kcal/mol
→ NCOC1=CP1F.O: activation energy 67.8 ± 0.6 kcal/mol

* * *

**CC(N)(/C=C/O[SiH3])CF**
→ CC([NH3+])(/[C-]=C/O[SiH3])CF: activation energy 66.8 ± 0.7 kcal/mol
→ C=C(/C=C/O[SiH3])CF.N: activation energy 71.2 ± 0.6 kcal/mol
→ CC(/C=C/O[SiH3])=C\F.N: activation energy 73.4 ± 0.6 kcal/mol
→ C=CO[SiH3].CC(=N)CF: activation energy 76.9 ± 2.1 kcal/mol

* * *

**CC(C)S/C(=C\Cl)CO**
→ C=CC.OCC(=S)CCl: activation energy 47.7 ± 0.6 kcal/mol
→ CC(C)SC1(CCl)CO1: activation energy 68.5 ± 0.6 kcal/mol
→ CC(C)C(Cl)C(=S)CO: activation energy 70.7 ± 2.1 kcal/mol
→ C=O.CC(C)S/C=C\Cl: activation energy 90.4 ± 0.6 kcal/mol